Isomers by computed energy, eV (gas phase, electronic energies; best shapes found; ±0.02 eV)

CBCB(N)N=C=O  0.00
CB1OC=NC1BN  0.14
CBC1BNC(=O)N1  1.04
CBC(BN)N=C=O  1.72
CBC1B(N)N1C=O  2.06